Calculated reaction path (gas phase, no zero-point energy; from a machine-learned potential, ±0.6 kcal/mol)

CC(=O)CCC(C)C → C=C(C)C.C=C(C)O

22
reactant, positions in Å
C -0.72 2.67 -0.07
C -1.20 1.39 -0.71
O -2.35 1.04 -0.63
C -0.17 0.57 -1.45
C 0.87 -0.04 -0.51
C 0.28 -0.85 0.65
C -0.60 -1.99 0.15
C 1.40 -1.39 1.53
H 0.14 2.48 0.58
H -1.52 3.12 0.50
H -0.39 3.36 -0.84
H 0.34 1.21 -2.17
H -0.70 -0.20 -2.00
H 1.51 0.74 -0.10
H 1.53 -0.70 -1.09
H -0.34 -0.18 1.25
H -1.47 -1.62 -0.39
H -0.96 -2.59 0.99
H -0.04 -2.64 -0.52
H 2.04 -2.06 0.96
H 2.02 -0.58 1.92
H 1.00 -1.94 2.38

22
transition state, 62.9 kcal/mol above the reactant
C -0.38 2.70 0.35
C -0.94 1.46 -0.27
O -1.51 0.60 0.51
C -0.61 1.05 -1.55
C 0.86 -0.38 -0.87
C 0.36 -1.11 0.21
C -0.27 -2.46 -0.07
C 1.05 -0.99 1.56
H 0.38 2.43 1.09
H -1.17 3.23 0.88
H 0.05 3.37 -0.39
H -0.07 1.71 -2.21
H -1.19 0.26 -2.00
H 1.65 0.35 -0.70
H 0.84 -0.79 -1.87
H -0.75 -0.32 0.45
H -0.80 -2.45 -1.03
H -0.99 -2.73 0.70
H 0.48 -3.25 -0.11
H 1.90 -1.68 1.62
H 1.44 0.02 1.71
H 0.37 -1.21 2.38

22
product, 26.4 kcal/mol relative to the reactant
C -1.59 3.01 0.44
C -0.79 2.01 -0.31
O -0.35 1.02 0.51
C -0.52 2.06 -1.62
C 1.40 -1.39 -1.03
C 0.91 -1.82 0.13
C -0.41 -2.52 0.23
C 1.64 -1.62 1.43
H -1.00 3.44 1.25
H -2.46 2.54 0.88
H -1.92 3.81 -0.22
H -0.90 2.87 -2.22
H 0.07 1.29 -2.10
H 2.36 -0.88 -1.09
H 0.87 -1.54 -1.96
H 0.16 0.38 -0.00
H -0.89 -2.61 -0.74
H -1.07 -1.98 0.90
H -0.28 -3.53 0.64
H 1.81 -2.58 1.92
H 2.60 -1.12 1.28
H 1.03 -1.01 2.10

Bond lengths, start to saddle to product (Å; atoms in order): C4–C5 1.53, 2.16, 3.99; C6–H16 1.10, 1.38, 2.33; O3–H16 3.01, 1.19, 0.97


CSCC(O)C1=CNN1 → CSCC(O)C(=N)C=N (ring opening)

19
reactant, positions in Å
C -3.28 -0.94 0.80
S -1.66 -1.08 1.57
C -0.72 0.05 0.51
C 0.75 -0.37 0.50
O 0.89 -1.68 -0.04
C 1.54 0.54 -0.35
C 2.56 1.42 -0.27
N 2.64 1.55 -1.70
N 1.41 0.73 -1.77
H -3.24 -1.27 -0.24
H -3.65 0.08 0.85
H -3.96 -1.59 1.35
H -1.11 -0.02 -0.51
H -0.82 1.07 0.86
H 1.14 -0.33 1.52
H 0.20 -2.22 0.36
H 3.15 1.92 0.48
H 2.41 2.48 -2.04
H 1.62 -0.12 -2.29

19
transition state, 31.3 kcal/mol above the reactant
C -3.20 -0.26 1.41
S -1.71 -1.26 1.41
C -0.72 -0.23 0.30
C 0.76 -0.60 0.40
O 0.97 -1.98 0.21
C 1.56 0.22 -0.56
C 2.22 1.39 -0.49
N 2.43 1.75 -1.83
N 1.53 -0.08 -1.93
H -3.61 -0.17 0.41
H -3.01 0.73 1.83
H -3.93 -0.77 2.04
H -1.06 -0.34 -0.73
H -0.84 0.82 0.59
H 1.10 -0.39 1.42
H 0.66 -2.21 -0.68
H 2.69 1.92 0.32
H 1.53 1.93 -2.27
H 2.49 -0.26 -2.24

19
product, -38.1 kcal/mol relative to the reactant
C -2.96 0.15 1.74
S -1.55 -0.96 1.73
C -0.67 -0.21 0.34
C 0.70 -0.87 0.17
O 0.57 -2.23 -0.15
C 1.48 -0.13 -0.89
C 1.80 1.30 -0.62
N 1.95 2.21 -1.50
N 1.82 -0.77 -1.94
H -3.51 0.09 0.81
H -2.65 1.18 1.92
H -3.61 -0.17 2.55
H -1.24 -0.34 -0.58
H -0.55 0.85 0.54
H 1.25 -0.78 1.11
H 0.97 -2.34 -1.03
H 1.91 1.58 0.42
H 1.80 1.84 -2.44
H 2.36 -0.20 -2.58

Changing bonds at start, saddle and product (Å; atoms numbered as listed): N8–N9 1.48, 2.04, 3.02


CC/N=C/OC(=O)F → CCN(C=O)C(=O)F ([1,3] shift of a group)

14
reactant, positions in Å
C -1.09 -1.48 -1.07
C -1.37 -0.25 -0.23
N -0.14 0.51 -0.04
C 0.27 0.65 1.13
O 1.42 1.35 1.42
C 2.30 1.57 0.42
O 2.78 2.61 0.15
F 2.65 0.43 -0.16
H -0.65 -1.20 -2.02
H -2.01 -2.03 -1.26
H -0.39 -2.15 -0.56
H -2.07 0.40 -0.74
H -1.81 -0.54 0.73
H -0.20 0.30 2.05

14
transition state, 19.7 kcal/mol above the reactant
C -0.90 -1.30 -1.07
C -1.14 -0.02 -0.28
N 0.07 0.43 0.37
C 0.45 0.39 1.58
O 1.63 0.95 1.66
C 1.59 1.27 0.10
O 1.59 2.39 -0.28
F 2.36 0.30 -0.44
H -0.10 -1.15 -1.79
H -1.80 -1.59 -1.60
H -0.61 -2.11 -0.40
H -1.47 0.78 -0.94
H -1.92 -0.17 0.47
H -0.05 -0.01 2.45

14
product, -19.4 kcal/mol relative to the reactant
C -1.04 -0.98 -1.02
C -0.93 0.24 -0.12
N 0.43 0.42 0.41
C 0.71 -0.04 1.70
O 1.77 -0.03 2.26
C 1.33 1.00 -0.46
O 1.09 1.35 -1.57
F 2.53 1.16 0.08
H -0.39 -0.87 -1.88
H -2.06 -1.08 -1.37
H -0.77 -1.88 -0.48
H -1.20 1.15 -0.65
H -1.59 0.15 0.74
H -0.20 -0.43 2.16

Bond lengths, start to saddle to product (Å; atoms in order): O5–C6 1.35, 1.59, 2.94; N3–C6 2.70, 1.76, 1.38